Calculated start, saddle point and product (electronic energies, gas phase; machine-learned potential, ±1.3 kcal/mol)

CCC12SN1N=C2Br → CCc1snnc1Br (ring opening)

Reactant (Å):
C 0.2 -1.5 -0.7
C 0.9 -0.5 0.3
C 0.0 0.6 0.6
S 0.1 1.5 2.2
N -1.2 0.6 1.4
N -1.9 1.5 0.4
C -0.8 1.4 -0.3
Br -0.4 2.2 -2.0
H -0.8 -1.8 -0.3
H 0.0 -1.0 -1.6
H 0.8 -2.4 -0.9
H 1.1 -1.1 1.3
H 1.8 -0.2 -0.1

Transition state (Å), 35.4 kcal/mol above it:
C 0.4 -1.6 -0.4
C 1.0 -0.4 0.1
C 0.1 0.6 0.6
S -0.4 1.1 2.2
N -1.9 0.8 1.4
N -2.0 1.7 0.3
C -0.9 1.4 -0.3
Br -0.4 2.0 -2.0
H -0.3 -2.1 0.3
H -0.3 -1.4 -1.3
H 1.1 -2.3 -0.8
H 1.7 -0.6 1.0
H 1.7 0.1 -0.6

Product (Å), at -56.6 kcal/mol:
C 0.7 -1.6 -0.5
C 1.1 -0.2 0.1
C -0.2 0.5 0.5
S -0.8 0.5 2.1
N -2.2 1.5 1.6
N -2.1 1.8 0.4
C -1.0 1.2 -0.3
Br -0.8 1.5 -2.1
H 0.2 -2.2 0.2
H 0.1 -1.5 -1.4
H 1.7 -2.1 -0.7
H 1.7 -0.4 1.0
H 1.6 0.4 -0.6

Bond lengths, start to saddle to product (Å; atoms in order): C3–N5 1.49, 2.16, 2.47